Isomers, calculated energies in kJ/mol (gas phase, electronic energies; best shapes found; from a machine-learned potential, ±2 kJ/mol)

isomer,energy
C[C@H](N)[C@H]1CCO[C@@H](S)C1,0
CC(N)C1(S)CCOCC1,2
C[C@H](N)[C@@H]1CCOCSC1,26
C=C(CCOCS)C(C)N,90
C[C@H](N)[C@H]1C[C@H]1COCS,120

isomer,energy
CCCC1(CC)CS1,0
CCCCC(=S)CC,2
CCC/C(=C\S)CC,15
CCC/C(=C/S)CC,16
C/C=C(\CS)CCC,20
CC/C=C(/CC)CS,21
CC/C=C(\CC)CS,21
C/C=C(/CS)CCC,23

isomer,energy
N=CCC/N=C/NN,0
N/N=C/N1CCC1N,24
NC1CCN1/[C-]=N/[NH3+],216

isomer,energy
C=C1CCO[C@@]1(Cl)[C@@H](C)N,0
C=C1N[C@H](C)[C@]1(Cl)OCC,93
CCOC1=C(CCl)NC1C,128
C=C=NC(C)[C-](Cl)[OH+]CC,409

isomer,energy
CC1(C=O)C[SiH2]S1,0
OC1C[SiH2]CC1=S,44
O[C@H]1C[C@@]12C[SiH2]S2,94
CC(O)C1=[S+][SiH-]C1,148
OC1=C(C[SiH2]S)C1,187

isomer,energy
CCC(N)C(=N)OC,0
COC(=N)C(C)CN,5
CO/C(N)=C(\C)CN,60

isomer,energy
CCB(C)CC(C)C,0
CCCB(CC)CC,19
CCB(CC)C(C)C,22

isomer,energy
OC1=CC=CCS1,0
C=C/C=C/C(=O)S,5
C=C/C=C/C(O)=S,6
OC(=S)C1C=CC1,70
C=CC1C=C(O)S1,94
C=C=C/C=C(/O)S,133

isomer,energy
CCOC(=N)C#CC=N,0
CCOC(N)=C=C=C=N,100
CCOC1=NC1=C=CN,148

isomer,energy
CCC(=O)C(F)(CO)CO,0
C[C@H]1OC[C@](F)(CO)[C@@H]1O,22
C/C=C(\O)C(F)(CO)CO,46
CC[C@]1(O)OC[C@]1(F)CO,57